Isomers, calculated energies in kJ/mol (gas phase, electronic energies; best shapes found)

| isomer | energy |
|---|---|
| O=CC(F)/C(F)=N\N=N\Cl | 0 |
| FO[C@@H]1N=NN=C(F)[C@H]1Cl | 237 ± 3 |
| FOC1C=C(F)N=NN1Cl | 301 ± 3 |
| FO/C=C/C(F)=N\N=N\Cl | 305 ± 3 |

---

| isomer | energy |
|---|---|
| CC1=C(S)[C@H](F)C[C@@H]1C | 0 |
| C[C@@H]1[C@H](C)C(=S)C[C@@H]1F | 6 ± 3 |
| C[C@@H]1C(=S)[C@H](F)C[C@@H]1C | 23 ± 3 |
| C[C@@H]1C(S)=C(F)C[C@@H]1C | 25 ± 3 |
| C=CCC(F)/C(S)=C/C | 103 ± 3 |
| C=C[C@@H](C)C[C@@H](F)C=S | 109 ± 3 |

---

| isomer | energy |
|---|---|
| O=C1C=NNC1 | 0 |
| N=NCC=C=O | 110 ± 2 |
| C=C1C=NNO1 | 166 ± 2 |
| N=NC1CC1=O | 194 ± 2 |
| N/N=C1/CC1=O | 214 ± 2 |

---

| isomer | energy |
|---|---|
| CC#C/C(=N\C(C)CF)OC | 0 |
| C=C(CF)C(N)(C#CC)OC | 58 ± 3 |
| C=C(CF)NC(=C=CC)OC | 73 ± 3 |
| CC#C[C@@]1(OC)N[C@]1(C)CF | 82 ± 3 |

---

| isomer | energy |
|---|---|
| C=C(C)/N=C/C=O | 0 |
| CC1(C)N=C1C=O | 82 ± 2 |
| C=C(C)N=C=CO | 99 ± 2 |
| CC(C)=NC#CO | 128 ± 2 |
| CC1=N[C]C(O)C1 | 211 ± 9 |

---

| isomer | energy |
|---|---|
| CCC/C=C/C(=O)[SiH2]O | 0 |
| C=CCCCC(=O)[SiH2]O | 22 ± 3 |
| O=C(CC1CCC1)[SiH2]O | 36 ± 3 |
| O[SiH2]/C(O)=C/C1CCC1 | 57 ± 3 |